Computed reactions and their energies (gas phase, no zero-point energy; machine-learned potential, ±3 kJ/mol)

# N=CC1=C(O)CCC1N
- N/C=C1\C(=O)CCC1N: ΔE = -31 kJ/mol  ([1,5] hydrogen shift)
- N=CCCC(O)=C=CN: ΔE = 175 kJ/mol
- N=C[C@]12N[C@H]1CC[C@@H]2O: ΔE = 88 kJ/mol
- CCC(O)=C(C=N)C=N: ΔE = 37 kJ/mol
- N/C=C1/[C@H](N)[C@H]2C[C@@]12O: ΔE = 200 kJ/mol